Isomers, calculated energies in kJ/mol (gas phase, no zero-point energy; best shapes found; from a machine-learned potential, ±3 kJ/mol)

isomer,energy
C=CC(/C=C(\Br)C(N)=O)=C\N,0
C=CC(=C\N)/C=C(/Br)C(N)=O,11
C=C/C(=C\N)C1OC(N)=C1Br,158
C/C=C(\C=N)C1OC(N)=C1Br,161

isomer,energy
B[C@@H](C=C)[C@H](O)O[SiH3],0
B/C(=C/O)C(O)C[SiH3],62
B[C@@H]1[C@H](O)O[C@H]1C[SiH3],113

isomer,energy
CC(=O)CCC1=C(C)[BH2-][SH+]1,0
CC1=CCC2(O1)[SH+][BH2-]C2C,2
CC[BH-]1[S+]=C1C/C=C(/C)O,6
C/C(O)=C/CC1=[S+][BH2-]C1C,29

isomer,energy
C/C=C/C(N)=S,0
C/C=C/C(=N)S,46
CCC1SC1=N,74
CC1C=C(S)N1,134
CC=C=C(N)S,137